Lowest calculated barriers found (electronic energies, gas phase; relative to the pair in contact; products in contact; closed-shell steps only; machine-learned potential)

From C=[N+]([O-])[O-].FC1CS1
* O=[N+]([O-])CCC(F)[S-], ΔE = -35.2 ± 0.6 kcal/mol; Ea = 10.7 ± 0.6 kcal/mol
* C=[N+]([O-])OCC(F)[S-], ΔE = -4.5 ± 0.6 kcal/mol; Ea = 11.9 ± 0.6 kcal/mol
* C=[N+]([O-])OC(F)C[S-], ΔE = -7.8 ± 0.6 kcal/mol; Ea = 15.2 ± 0.6 kcal/mol
* O=[N+]([O-])CC(F)C[S-], ΔE = -27.6 ± 0.6 kcal/mol; Ea = 16.8 ± 0.6 kcal/mol
* C=CF.O=[N+]([O-])C[S-], ΔE = -12.7 ± 0.6 kcal/mol; Ea = 21.6 ± 0.6 kcal/mol

* * *

From C=[N+]([O-])[O-].CC(=O)Cc1ccc[nH]1
* C=C(C)[O-].C=[N+]([O-])Oc1ccc[nH]1, ΔE = 36.8 ± 0.9 kcal/mol; Ea = 83.4 ± 0.9 kcal/mol

* * *

From C=C[O-].c1csc(C2CO2)c1
* C=COCC([O-])c1cccs1, ΔE = -10.5 ± 0.8 kcal/mol; Ea = 14.2 ± 0.8 kcal/mol
* C=COC(C[O-])c1cccs1, ΔE = -6.1 ± 0.8 kcal/mol; Ea = 16.1 ± 0.8 kcal/mol
* C=C([O-])c1cccs1.C=CO, ΔE = -30.0 ± 0.8 kcal/mol; Ea = 53.1 ± 2.1 kcal/mol
* C=COS/C=C\C=C=CC[O-], ΔE = 54.1 ± 0.8 kcal/mol; Ea = 73.2 ± 0.8 kcal/mol

* * *

From C1CC1C1CO1.C=C[O-]
* C=COCC([O-])C1CC1, ΔE = -4.5 ± 0.4 kcal/mol; Ea = 15.0 ± 0.4 kcal/mol
* O=CCCC([O-])C1CC1, ΔE = -25.7 ± 0.4 kcal/mol; Ea = 16.6 ± 0.4 kcal/mol
* C=COC(C[O-])C1CC1, ΔE = -1.8 ± 0.4 kcal/mol; Ea = 18.5 ± 0.4 kcal/mol
* C=COC[C@@H]([CH2-])[C@@H]1CO1, ΔE = 36.1 ± 0.4 kcal/mol; Ea = 48.0 ± 0.4 kcal/mol
* C=CO.[O-]/C=C/C1CC1, ΔE = -28.0 ± 0.4 kcal/mol; Ea = 49.2 ± 2.0 kcal/mol